Calculated reaction path (electronic energies, gas phase; ±1.8 kJ/mol)

C=C=CC(=S)Br → C=C(Br)C=C=S ([1,3] shift of a group)

Start (Å)
C 0.070 0.684 -1.859
C 0.002 0.508 -0.572
C -0.064 0.357 0.735
C 0.027 -0.922 1.428
S -0.057 -1.086 3.029
Br 0.258 -2.435 0.282
H -0.822 0.650 -2.470
H 1.021 0.855 -2.344
H -0.200 1.218 1.376

Saddle point (Å), 135 kJ/mol above the start
C 0.118 0.491 -1.816
C -0.038 0.143 -0.557
C -0.052 0.429 0.781
C 0.067 -0.648 1.641
S 0.129 -1.123 3.135
Br -0.176 -2.153 -0.072
H -0.347 -0.048 -2.626
H 0.783 1.315 -2.040
H -0.249 1.423 1.161

Product (Å), -30 kJ/mol from the start
C -0.032 0.391 -1.704
C -0.042 -0.270 -0.543
C 0.124 0.353 0.756
C 0.126 -0.282 1.914
S 0.134 -0.990 3.292
Br -0.284 -2.149 -0.539
H -0.159 -0.116 -2.646
H 0.104 1.463 -1.703
H 0.262 1.428 0.779

Changing bonds at start, saddle and product (Å; atoms numbered as listed): C4–Br6 1.91, 2.29, 3.11; C2–Br6 3.07, 2.35, 1.89